Calculated relative energies of isomers, kJ/mol (electronic energies, gas phase; best shapes found)

isomer,energy
CON(S)/C(N)=C/[SiH2]O,0
CON(S)[C@@H](N)[C@H]1O[SiH2]1,164 ± 3
CON(S)[C@H]1[NH2+][C@@H]1[SiH2][O-],255 ± 3

---

isomer,energy
CCC(=C=O)C[C@H](C)[C@H](C)S,0
C=C(CC)/C(O)=C(/C)C(C)S,14 ± 3
CCC1=C(O)[C@@](C)([C@H](C)S)C1,20 ± 3
CC=C=C(O)C(C)(C)C(C)S,74 ± 3

---

isomer,energy
CC(=O)[C@@H](C)C[C@@H](C)S,0
C=C(OC)C(S)CCC,99 ± 3
CO[C@@]1(C)[C@@H](C)C[C@@H]1S,111 ± 3
CO[C@@H](C)[C@@H](C)CC=S,111 ± 3
COC(C)(C=S)C(C)C,112 ± 3

---

isomer,energy
C[C@@H]1C[C@]1(C)C=O,0
CC1=C(C)C(O)C1,34 ± 1
C=C1[C@H](C)C[C@H]1O,49 ± 1
C[C@@H]1C[C@H]2O[C@@]12C,85 ± 1